Loss of chloromethane, calculated reaction energy and barrier (gas phase, no zero-point energy; products apart; closed-shell steps only; ±3 kJ/mol)

(reaction energy, barrier; kJ/mol)
COC(C)(Cl)ON(C)C | CC(=O)ON(C)C.CCl | -21 | 257
CNCC(C)(Cl)OC | CCl.CNCC(C)=O | 16 | 301
C[C@@]1(Cl)[C@@H](F)[C@@]1(N)CCl | CCl.C[C@]1(Cl)C(=N)[C@@H]1F | 154 | 493
C/C(O)=C(\C)C(C)CCl | C/C=C(\C)C(C)=O.CCl | 42 | 246
CCCC(O)(SCl)N(Cl)OC | CCCC(O)(N=O)SCl.CCl | -26 | 264
F[B-](F)(F)[NH2+]CCCl | C=[NH+][B-](F)(F)F.CCl | 116 | 427
CCOC(C)C(=O)CCl | CCOC(C)=C=O.CCl | 149 | 382